Calculated reaction path (gas phase, electronic energies; machine-learned potential, ±0.03 eV)

FCON1C=NNC(Cl)=C1Br → FCOC1N=[NH+][C-](Cl)C(Br)=N1 ([1,2] shift of a group)

Reactant (Å):
F -1.848 1.246 0.588
C -0.697 1.263 1.347
O 0.386 1.703 0.614
N 0.923 0.710 -0.348
C 0.096 0.670 -1.501
N -0.691 -0.280 -1.836
N -0.742 -1.347 -0.983
C 0.287 -1.559 -0.092
Cl 0.442 -3.163 0.472
C 1.120 -0.551 0.222
Br 2.600 -0.749 1.348
H -0.554 0.253 1.734
H -0.819 1.994 2.142
H 0.147 1.535 -2.142
H -1.182 -2.158 -1.383

Transition state (Å), 0.14 eV above it:
F -1.805 0.167 0.878
C -0.784 1.098 1.349
O -0.362 1.906 0.424
N 1.278 0.637 -0.523
C 0.308 0.834 -1.451
N -0.553 -0.055 -1.891
N -0.563 -1.186 -1.149
C 0.253 -1.450 -0.148
Cl 0.037 -2.905 0.681
C 1.272 -0.510 0.111
Br 2.661 -0.913 1.298
H -0.004 0.391 1.724
H -1.264 1.595 2.199
H 0.310 1.783 -1.960
H -1.315 -1.824 -1.362

Product (Å), at -1.16 eV:
F -1.726 0.169 1.171
C -0.899 1.285 1.141
O -0.679 1.709 -0.146
N 1.368 0.506 -0.318
C 0.186 0.957 -1.006
N -0.566 -0.077 -1.693
N -0.532 -1.215 -1.071
C 0.263 -1.577 -0.060
Cl 0.095 -3.156 0.553
C 1.310 -0.660 0.213
Br 2.738 -1.238 1.303
H 0.019 1.007 1.656
H -1.422 2.090 1.646
H 0.468 1.684 -1.759
H -1.156 -1.919 -1.449

Changing bonds at start, saddle and product (Å; atoms numbered as listed): O3-N4 1.48, 2.28, 2.38; O3-C5 2.37, 2.26, 1.43


C/C=C(\Cl)C1(C)CCO1 → C=C(C)/C(Cl)=C/C.C=O (retro-[2+2] cycloaddition)

Reactant (Å):
C 1.037 -0.443 -2.919
C 0.274 -0.193 -1.662
C 0.724 -0.314 -0.413
Cl 2.358 -0.812 -0.093
C -0.085 -0.114 0.843
C -0.392 -1.432 1.520
C -1.266 0.873 0.729
C -0.410 1.794 1.601
O 0.605 0.781 1.755
H 2.077 -0.682 -2.717
H 1.000 0.433 -3.566
H 0.593 -1.271 -3.473
H -0.762 0.102 -1.773
H 0.532 -1.958 1.753
H -0.998 -2.058 0.864
H -0.936 -1.250 2.445
H -2.170 0.507 1.208
H -1.498 1.245 -0.262
H -0.017 2.672 1.090
H -0.832 2.084 2.562

Transition state (Å), 2.15 eV above it:
C 1.439 0.614 -2.503
C 0.398 0.312 -1.483
C 0.517 -0.644 -0.501
Cl 1.947 -1.635 -0.508
C -0.394 -0.773 0.553
C -0.353 -1.832 1.584
C -1.461 0.263 0.667
C -0.604 1.476 1.129
O 0.215 1.029 2.090
H 2.434 0.614 -2.064
H 1.251 1.577 -2.970
H 1.435 -0.147 -3.287
H -0.564 0.791 -1.588
H 0.518 -2.473 1.503
H -1.259 -2.441 1.520
H -0.360 -1.334 2.557
H -2.167 -0.009 1.450
H -2.011 0.449 -0.257
H -0.008 1.725 0.204
H -1.137 2.399 1.401

Product (Å), at +0.37 eV:
C 1.320 0.661 -2.675
C 0.372 0.403 -1.547
C 0.393 -0.673 -0.755
Cl 1.640 -1.867 -0.992
C -0.549 -0.947 0.346
C 0.006 -1.508 1.623
C -1.851 -0.680 0.187
C -0.367 1.850 1.856
O -0.514 1.616 3.028
H 2.352 0.627 -2.329
H 1.137 1.634 -3.123
H 1.220 -0.098 -3.451
H -0.403 1.131 -1.339
H 0.352 -2.529 1.471
H -0.753 -1.503 2.400
H 0.861 -0.927 1.971
H -2.547 -0.818 1.002
H -2.242 -0.335 -0.760
H 0.549 1.562 1.316
H -1.141 2.364 1.266

Bond lengths, start to saddle to product (Å; atoms in order): C5-O9 1.45, 2.45, 3.71; C7-C8 1.53, 1.56, 3.37


C#CCCC#[N+]COC → C#CCCC=[N+]=C.C=O (loss of formaldehyde)

Reactant (Å):
C -1.757 -1.162 -0.199
C -0.605 -0.319 -0.479
N 0.324 0.314 -0.697
C -1.296 -2.590 0.160
C -0.357 -2.569 1.274
C 0.427 -2.494 2.185
H -2.284 -0.703 0.638
H -2.406 -1.149 -1.074
H -2.187 -3.160 0.416
H -0.846 -3.064 -0.711
H 1.110 -2.465 3.000
C 1.570 1.154 -0.831
O 1.603 2.099 0.128
C 0.778 3.242 -0.137
H 2.381 0.446 -0.690
H 1.530 1.531 -1.854
H -0.277 2.969 -0.096
H 0.999 3.957 0.644
H 1.022 3.664 -1.110

Transition state (Å), 1.34 eV above it:
C -1.603 -0.492 -0.096
C -0.329 0.245 -0.352
N 0.734 -0.129 -0.853
C -1.323 -1.961 0.240
C -0.478 -2.075 1.425
C 0.225 -2.113 2.402
H -2.129 -0.005 0.722
H -2.224 -0.405 -0.992
H -2.278 -2.455 0.413
H -0.846 -2.453 -0.608
H 0.834 -2.185 3.271
C 1.859 0.728 -1.072
O 1.734 1.866 -0.178
C 0.640 2.533 -0.255
H 2.780 0.243 -0.782
H 1.873 1.062 -2.108
H -0.369 1.391 0.011
H 0.414 3.150 0.607
H 0.212 2.761 -1.230

Product (Å), at +0.42 eV:
C -1.753 -0.745 0.081
C -0.723 0.311 -0.131
N 0.449 0.061 -0.490
C -1.256 -2.174 -0.110
C -0.205 -2.524 0.845
C 0.651 -2.785 1.651
H -2.139 -0.593 1.091
H -2.578 -0.517 -0.598
H -2.101 -2.849 0.015
H -0.896 -2.315 -1.131
H 1.384 -3.058 2.372
C 1.635 -0.192 -0.782
O 0.641 2.939 -0.185
C 0.989 4.098 -0.114
H 2.343 -0.371 0.017
H 1.929 -0.231 -1.823
H -0.945 1.364 0.014
H 1.398 4.512 0.815
H 0.907 4.771 -0.974

Changing bonds at start, saddle and product (Å; atoms numbered as listed): C12-O13 1.35, 1.45, 3.34; C14-H17 1.09, 1.55, 3.35; C2-H17 3.33, 1.20, 1.09